Addition: 15 computed examples (gas phase, electronic energies; relative to separate molecules; closed-shell steps only)

barrier, reaction energy in kJ/mol
CC(=N)C(C)Cl.CC(F)=C=S → C/C(=[NH+]/C([S-])=C(/C)F)C(C)Cl: 11 ± 3, -65 ± 3
C=C=NC(=N)Cl.O=C1NON1Br → C=C=NC(N)(Cl)OC1=NON1Br: 53 ± 4, -2 ± 4
C/C=N/NC=N.CNC(F)N=S → C/C=N/N=C\NSNC(F)NC: 55 ± 9, -166 ± 9
C#CCCP.N=C=CCOF → C=C(CCP)C(C#N)COF: 98 ± 3, -245 ± 3
C/C(O)=C\N.OB1CC=CO1 → CC(=O)[C@@H](N)[C@H]1COB(O)C1: 121 ± 3, -143 ± 3
BC[SiH2]C=O.CC(CO)CCl → BC[SiH2][C@@H](O)OC[C@@H](C)CCl: 137 ± 3, -62 ± 3
CC(=O)C(N)F.O=Cn1ncnc1F → CC(=O)[C@@H](F)N[C@@H](O)n1ncnc1F: 153 ± 4, -41 ± 4
C/C(Cl)=C(\N)Br.C1=NOCC1 → CC(Cl)(C(=N)Br)N1CCCO1: 169 ± 3, -56 ± 3
C#CC(O)[SiH3].CC1OC(=O)S1 → C#C[C@@H](O)[SiH2]O[C@@H]1O[C@@H](C)S1: 170 ± 3, -81 ± 3
C=C=CC(C)S.CN(N)C=C=O → C/C(=C/C(C)S)OC#CN(C)N: 185 ± 4, -9 ± 4
CC1(OO)CN1.N#CCCNN → CC1(OOC(=N)CCNN)CN1: 205 ± 4, -36 ± 4
CC(=O)C(N)F.O=Cn1ncnc1F → CC(=O)[C@@H](F)N[C@@]1(F)NC=NN1C=O: 212 ± 4, -45 ± 4
C/C=C\C#CCl.Cc1oc(=O)sc1O → CC=C=C=C(Cl)C1(O)OC(C)=C(O)S1: 215 ± 4, +30 ± 4
C=C(C)C#N.C=C(CF)ON → C=C(CF)ONC(=N)C(=C)C: 222 ± 3, -40 ± 3
C=C1C2=C1C2=O.C[Si](C)(C)CO → C=C1C2=C1C2(O)C[Si](C)(C)CO: 322 ± 4, -24 ± 4